Calculated relative energies of isomers, kcal/mol (gas phase, electronic energies; best shapes found; from a machine-learned potential, ±0.7 kcal/mol)

| isomer | energy |
|---|---|
| C=C1C(=O)[C@](Cl)(Br)CC[C@H]1N | 0 |
| C=CC(=O)C(Cl)(Br)CCC=N | 17 |
| C=C=C1O[C@H](N)CC[C@@]1(Cl)Br | 28 |
| C=C=C(O)C(Cl)(Br)CCC=N | 38 |
| C=C=C(OC=N)C(Cl)(Br)CC | 41 |
| C=C=C(O)C(Cl)(Br)C/C=C/N | 42 |

| isomer | energy |
|---|---|
| C=C=C(C)C(N)/N=C/OC | 0 |
| COC(N)C=C=C(C)C=N | 1 |
| CO[C@H]1C=C=C(C)[C@@H](N)N1 | 19 |

| isomer | energy |
|---|---|
| O=C1C=NN[C@H](O)[C@H]1O | 0 |
| N[C@H](O)[C@H]1ON=CC1=O | 14 |
| C=C(O)[C@@H]1ON=N[C@@H]1O | 33 |
| O=C1CN2N[C@H](O)[C@H]1O2 | 37 |
| O=CNN1CC(O)=CO1 | 49 |
| OC1=CN2N[C@H](O)[C@H]1O2 | 65 |

| isomer | energy |
|---|---|
| C=C(C)C(C)(O)[SiH2]F | 0 |
| C/C(=C/F)C(C)[SiH2]O | 8 |
| C/C(=C/F)C(C)(O)[SiH3] | 52 |
| C[C@@]1(CF)O[C@]1(C)[SiH3] | 60 |

| isomer | energy |
|---|---|
| CC(/C=N/O)=N\C(C)(C)Cl | 0 |
| C/C(=C/N=O)NC(C)(C)Cl | 9 |
| CC(C)(Cl)NC1(C)C=NO1 | 11 |
| C/C(CN=O)=N\C(C)(C)Cl | 19 |
| C/C(CN=O)=N\C(C)CCl | 20 |

| isomer | energy |
|---|---|
| CS[C@]1(Br)OC(C)(C)[C@H]1C | 0 |
| COC(C)(C)C(C)C(=S)Br | 8 |
| C=CC(C)(C)OC(Br)SC | 10 |